Addition, calculated (electronic energies, gas phase; relative to separate molecules; closed-shell steps only; from a machine-learned potential, ±0.8 kcal/mol)

barrier, reaction energy in kcal/mol
N=C(N)S.NC1=CNS1>>N=C(S)N[C@@H]1NS[C@H]1N  34.5  -21.2
CC(N)CSO.CO/N=C/SN>>CON[C@@H](OSC[C@H](C)N)SN  41.6  -3.3
C=NSN.O=C1CNN1F>>C=NSNC1(O)CNN1F  38.2  -10.9
C=NSN.O=C1CNN1F>>NSNCN1CC(=O)N1F  40.8  -21.9
C/N=C(/O)S.O=CC(F)CF>>CN(C(=O)S)[C@@H](O)[C@@H](F)CF  0.6  -29.2
C=CC/C=C\F.FC1C=C1>>F/C=C\C=C\C[C@@H]1C[C@H]1F  24.4  -47.8
C=CC#CP.NCC[SiH3]>>C=CC(C#[PH2])[SiH2]CCN  47.0  +16.9
C=CC/C=C\F.FC1C=C1>>F/C=C\CCCC1C=C1F  38.0  -14.4
C=NCN(N)S.[SiH3]C1C=CC1>>NN(S)CNCC1C=C([SiH3])C1  38.5  -25.7
C/C=C/C(F)Cl.NOC1=CCP1>>C=C[C@@H]([C@@H](F)Cl)[C@@]1(ON)CCP1  35.1  -21.1
C/C(O)=C1/NS1.C=C(NN)SC>>CS[C@@](C)(NN)[C@@]1(C(C)=O)NS1  24.4  -44.7
CN1C(=O)C1P.Fn1sccc1=S>>CN1[C@@H](P)[C@@]1(O)SC1=C=CSN1F  27.8  +25.2
ClC1C=CCN1.N=C1COC1>>ClC1=CC(NC2COC2)CN1  49.8  -11.7
OC1=C(Cl)CC1.SCSC1=CC1>>OC1=CCC1(Cl)C1(SCS)CC1  25.7  -50.2
CCS/C=C\Cl.C[C@H]1[C@@H](O)[C@H]1O>>CCS[C@@H](CCl)O[C@H]1[C@@H](C)[C@H]1O  46.1  -16.5
C=NC=O.CC1(O)O[SiH2]1>>C/N=C\O[Si@@H]1O[C@]1(C)O  1.2  -51.7
CO/C(Br)=C/F.NCC(N)CBr>>CO[C@@H](Br)[C@H](F)[C@@](N)(CN)CBr  84.4  -31.3
C=CC/C=C\F.FC1C=C1>>C=C/C=C/[C@@H](F)[C@H]1C[C@@H]1F  27.5  -48.9
C#CC=S.CC=C=S>>C#CC(S)C(=S)C=C  24.8  -24.8